[R]C=CCCl with fluoride (hydrogen transfer between molecules): calculated barriers against R (gas phase, no zero-point energy; relative to the pair in contact; products in contact; lowest routes found; machine-learned potential, ±0.6 kcal/mol)

R = 4-aminophenyl: Nc1ccc(/C=C/CCl)cc1.[F-] → F.Nc1ccc([CH-]/C=C\Cl)cc1

| R | barrier (kcal/mol) | reaction energy (kcal/mol) |
|---|---|---|
| trifluoromethyl | 0 | -1 |
| silyl | 1 | 0 |
| vinyl | 4 | 3 |
| methylsulfinyl | 5 | 2 |
| 4-aminophenyl | 7 | 7 |